Calculated reaction energies (gas phase, electronic energies; relative to separate molecules; products apart, ions in contact; closed-shell steps only; from a machine-learned potential)

Start: C=C(O)CCP

| product | reaction energy (eV) | kind |
|---|---|---|
| CC(=O)CCP | -0.49 ± 0.02 | [1,3] hydrogen shift |
| OC1CCPC1 | -0.72 ± 0.02 |  |
| C=C1CCPO1.[H][H] | 0.38 ± 0.02 | loss of hydrogen |
| C=C=CCP.O | 1.28 ± 0.02 | loss of water |
| C=C=O.CCP | 0.72 ± 0.02 | loss of ketene |

Start: CCOC=C=C(C)CO

| product | reaction energy (eV) | kind |
|---|---|---|
| C=O.CC#CCOCC | 1.04 ± 0.02 | loss of formaldehyde |
| CCO/C=C/C(C)C=O | -0.87 ± 0.02 |  |
| C/C(=C/C=O)CO.C=C | -0.19 ± 0.02 | loss of ethylene |
| C#CC(C)CO.CC=O | 0.33 ± 0.02 | loss of acetaldehyde |
| CCOCC1=C(C)CO1 | 0.13 ± 0.02 |  |
| CCOC1C=C(C)CO1 | -1.21 ± 0.02 |  |

Start: C=C(N)/N=C/CO

| product | reaction energy (eV) | kind |
|---|---|---|
| NC1=NC(CO)C1 | -0.11 ± 0.02 | ring closure (ring of 4) |
| C=C(N)NC1CO1 | 0.67 ± 0.02 |  |

Start: C=C=C(C)SC(C)(Cl)N(C)C

| product | reaction energy (eV) | kind |
|---|---|---|
| C=C(Cl)N(C)C.C=CC(C)=S | 0.27 ± 0.03 |  |
| C=C(Cl)N(C)C.C=C=C(C)S | 1.05 ± 0.03 |  |

Start: CC#CSSCBr

| product | reaction energy (eV) | kind |
|---|---|---|
| CC=C=S.S=CBr | 0.63 ± 0.02 |  |
| C=S.CC(Br)=C=S | 0.89 ± 0.02 |  |

Start: C/C=C(/Br)OCCCC

| product | reaction energy (eV) | kind |
|---|---|---|
| C=CCC.CCC(=O)Br | -0.18 ± 0.03 |  |
| C/C=C\OC(Br)CCC | -0.18 ± 0.03 |  |
| CC[C@H]1CO[C@]1(Br)CC | -0.23 ± 0.03 |  |

Start: C/C(Br)=C/O

| product | reaction energy (eV) | kind |
|---|---|---|
| CC(Br)[C]O | 1.81 ± 0.02 | [1,2] hydrogen shift |
| Br.C=C=CO | 1.70 ± 0.02 | loss of hydrogen bromide |
| CC(Br)C=O | -0.21 ± 0.02 | [1,3] hydrogen shift |
| Br.CC=C=O | 0.66 ± 0.02 | loss of hydrogen bromide |
| CC(Br)=C=O.[H][H] | 1.59 ± 0.02 | loss of hydrogen |

Start: CC(C)C(=S)C(C)O

| product | reaction energy (eV) | kind |
|---|---|---|
| C[C@H]1C[C@]1(S)[C@H](C)O | 0.47 ± 0.02 |  |
| C=CO.CC(C)C=S | 1.26 ± 0.02 |  |
| C=CC.CC(O)C=S | 1.28 ± 0.02 | loss of propene |
| C=CC(=S)C(C)C.O | 0.64 ± 0.02 | loss of water |
| CC1OC1=S.CCC | 1.51 ± 0.02 |  |
| C.CC(C)C(=S)C=O | 0.62 ± 0.02 | loss of methane |

Start: C1=NCNNC1.C=C1CON1

| product | reaction energy (eV) | kind |
|---|---|---|
| C1NNCC(CC2=NOC2)N1 | -1.52 ± 0.03 | addition |
| C[C@]1([C@@H]2CNNC=N2)CON1 | -1.75 ± 0.03 | addition |
| C[C@]1([C@H]2CNNC=N2)CON1 | -1.75 ± 0.03 | addition |
| C1=N[C@H](C[C@H]2CON2)CNN1 | -1.51 ± 0.03 | addition |
| C1=CN(CC2CON2)CNN1 | -0.69 ± 0.03 | addition |
| CC1(N2CC=NCN2)CON1 | -1.30 ± 0.03 | addition |

Start: CC(C)(C)/[O+]=C/C=C/CCl

| product | reaction energy (eV) | kind |
|---|---|---|
| C=C=C/C=[O+]/C(C)(C)C.Cl | 0.98 ± 0.03 | loss of hydrogen chloride |
| C[O+]1C(/C=C/CCl)C1(C)C | 1.24 ± 0.03 |  |

Start: FC1=C(Br)CCC1

| product | reaction energy (eV) | kind |
|---|---|---|
| FC1=CCC=C1Br.[H][H] | 1.45 ± 0.02 | loss of hydrogen |
| C=C(F)C1(Br)CC1 | 1.00 ± 0.02 | [1,3] shift of a group |
| C=C(Br)C1(F)CC1 | 1.09 ± 0.02 | [1,3] shift of a group |
| FC1(Br)C=CCC1 | -0.17 ± 0.02 |  |
| F[C@H]1[C@H]2CC[C@@]12Br | 1.27 ± 0.02 |  |
| BrC1=C=CCC1.F | 3.12 ± 0.02 | loss of hydrogen fluoride |
| FC(Br)=C1CCC1 | 1.07 ± 0.02 |  |

Start: O=C1CSCOC1Cl

| product | reaction energy (eV) | kind |
|---|---|---|
| C=C(O)C(Cl)OC=S | 0.66 ± 0.02 |  |
| OC1=C(Cl)OCSC1 | 0.41 ± 0.02 | [1,3] hydrogen shift |
| C=[O+]C(Cl)C(=O)C[S-] | 3.16 ± 0.09 | ring opening |